Lowest calculated barriers found (electronic energies, gas phase; reactants and products apart; closed-shell steps only; machine-learned potential)

{
 "reactant": "CNN=C=CN=O",
 "reactions_kcal_mol": [
  {
   "product": "C=N.N#CCN=O",
   "barrier": 35,
   "reaction_energy": -18,
   "error": 2
  },
  {
   "product": "CNO/N=C\\C#N",
   "barrier": 35,
   "reaction_energy": -18,
   "error": 2,
   "type": "[1,5] shift of a group"
  },
  {
   "product": "CNN=C=C=NO",
   "barrier": 52,
   "reaction_energy": 5,
   "error": 1,
   "type": "[1,3] hydrogen shift"
  },
  {
   "product": "C/N=N/C=C/N=O",
   "barrier": 55,
   "reaction_energy": -10,
   "error": 2,
   "type": "[1,3] hydrogen shift"
  }
 ]
}

{
 "reactant": "CC1=N[C@]12CC[C@@H]2C",
 "reactions_kcal_mol": [
  {
   "product": "C=CCCC1=NC1C",
   "barrier": 56,
   "reaction_energy": 1,
   "error": 1
  },
  {
   "product": "CC(=N)C1=C(C)CC1",
   "barrier": 69,
   "reaction_energy": -22,
   "error": 1
  },
  {
   "product": "CC(=N)C1=CCC1C",
   "barrier": 71,
   "reaction_energy": -19,
   "error": 1
  },
  {
   "product": "C=CCCC1=C(C)N1",
   "barrier": 82,
   "reaction_energy": 31,
   "error": 1
  },
  {
   "product": "C=C1N=C1C(C)CC",
   "barrier": 83,
   "reaction_energy": 6,
   "error": 1
  },
  {
   "product": "C=C1N=C1CCCC",
   "barrier": 86,
   "reaction_energy": 7,
   "error": 1
  }
 ]
}

{
 "reactant": "CC12CN(CO1)N2O",
 "reactions_kcal_mol": [
  {
   "product": "[CH2-]/[N+](CC(C)=O)=N\\O",
   "barrier": 32,
   "reaction_energy": -6,
   "error": 1
  },
  {
   "product": "CC1=NCN=CO1.O",
   "barrier": 57,
   "reaction_energy": -71,
   "error": 1,
   "type": "loss of water"
  },
  {
   "product": "CC1(N=O)CNCO1",
   "barrier": 70,
   "reaction_energy": -26,
   "error": 1
  }
 ]
}

{
 "reactant": "C=C(CCl)C(=O)SC",
 "reactions_kcal_mol": [
  {
   "product": "CSC1=C(CCl)CO1",
   "barrier": 58,
   "reaction_energy": 34,
   "error": 1,
   "type": "ring closure (ring of 4)"
  },
  {
   "product": "C=S.CC(=C=O)CCl",
   "barrier": 58,
   "reaction_energy": 40,
   "error": 1
  },
  {
   "product": "C=C(CCl)C(=S)OC",
   "barrier": 64,
   "reaction_energy": 13,
   "error": 1,
   "type": "[1,3] shift of a group"
  },
  {
   "product": "CSC1(O)C/C1=C\\Cl",
   "barrier": 68,
   "reaction_energy": 40,
   "error": 2
  },
  {
   "product": "CS/C(O)=C1\\CC1Cl",
   "barrier": 76,
   "reaction_energy": 38,
   "error": 2
  },
  {
   "product": "C=C(C=O)CCl.C=S",
   "barrier": 119,
   "reaction_energy": 37,
   "error": 1
  }
 ]
}

{
 "reactant": "O=NC1(F)CCN=N1",
 "reactions_kcal_mol": [
  {
   "product": "FC1=NOCC1.N#N",
   "barrier": 30,
   "reaction_energy": -58,
   "error": 2,
   "type": "loss of nitrogen"
  },
  {
   "product": "F.O=NC1=CCN=N1",
   "barrier": 70,
   "reaction_energy": 13,
   "error": 1,
   "type": "loss of hydrogen fluoride"
  },
  {
   "product": "F.O=NC1=NN=CC1",
   "barrier": 72,
   "reaction_energy": 7,
   "error": 2,
   "type": "loss of hydrogen fluoride"
  }
 ]
}

{
 "reactant": "CC=C=C(O)S.O=C1N2CP12",
 "reactions_kcal_mol": [
  {
   "product": "C/C=C(/C(=O)S)C1(O)N2CP21",
   "barrier": 14,
   "reaction_energy": -50,
   "error": 1,
   "type": "addition"
  }
 ]
}